Computed reactions, easiest found (electronic energies, gas phase; reactants and products apart; closed-shell steps only; ±0.02 eV)

Reactions of C=C=C1N=CC1N

| product | barrier (eV) | reaction energy (eV) | kind |
|---|---|---|---|
| C=C=C=N/C=C/N | 1.08 | -0.26 | ring opening |
| C=C=C=N/C=C\N | 1.75 | -0.37 | ring opening |
| CC#C/N=C\C=N | 2.09 | -0.51 |  |
| C=C=C1N2CC12N | 2.78 | +1.07 |  |
| C=CC1=C(N)C=N1 | 3.48 | +0.35 | [1,3] hydrogen shift |

---

Reactions of N=C(O)C1C=CC1

| product | barrier (eV) | reaction energy (eV) | kind |
|---|---|---|---|
| C=C/C=C/C(=N)O | 1.38 | -0.59 | ring opening |
| NC(=O)C1C=CC1 | 1.50 | -0.48 | [1,3] hydrogen shift |
| C=C/C=C\C(=N)O | 1.55 | -0.48 | ring opening |
| C1=CCC1.N=C=O | 2.25 | +0.28 | loss of isocyanic acid |
| C1=CCC1.N#CO | 2.60 | +1.35 |  |
| N[C@@]1(O)[C@H]2C=C[C@H]21 | 2.72 | +1.46 |  |

---

Reactions of C/C(O)=C/C(C)F

| product | barrier (eV) | reaction energy (eV) | kind |
|---|---|---|---|
| C/C=C\C(C)=O.F | 1.19 | +0.27 | loss of hydrogen fluoride |
| C.CC(=O)/C=C\F | 3.12 | +0.77 | loss of methane |
| C.CC(F)C=C=O | 4.04 | +0.75 | loss of methane |

---

Reactions of C=CC(C)(C)P.CP1SC1N

| product | barrier (eV) | reaction energy (eV) | kind |
|---|---|---|---|
| C[C@H](N[C@@H]1SP1C)C(C)(C)P | 2.50 | -0.80 | addition |
| CP1SC1(N)CCC(C)(C)P | 3.63 | -1.01 | addition |

---

Reactions of B/C=C(/CC)COCN

| product | barrier (eV) | reaction energy (eV) | kind |
|---|---|---|---|
| B/C=C(/CC)CO.C=N | 2.61 | +0.87 |  |
| CCC1(COCN)BC1 | 3.31 | +0.82 |  |

---

Reactions of N[C@H](O)[C@](O)(Cl)CS

| product | barrier (eV) | reaction energy (eV) | kind |
|---|---|---|---|
| Cl.NC(O)C(=O)CS | 1.53 | +0.49 | loss of hydrogen chloride |
| N.O=CC(O)(Cl)CS | 1.64 | +0.55 | loss of ammonia |
| N=CC(O)(Cl)CS.O | 2.61 | +0.66 | loss of water |